[1,3] hydrogen shift: 25 computed examples (electronic energies, gas phase; closed-shell steps only; from a machine-learned potential, ±0.6 kcal/mol)

(barrier; kcal/mol)
CC(=N)/N=C(/C=N)N(C)C>>C=C(N)/N=C(/C=N)N(C)C  66
NC(=O)CCCCC(=O)O>>N=C(O)CCCCC(=O)O  46
CC(=O)CCCCC1CCC1>>C=C(O)CCCCC1CCC1  69
C#CC(=N)C(=S)CF>>C#CC(=N)/C(S)=C\F  59
NC(=O)CCCCCO>>N=C(O)CCCCCO  46
O=CC1=C=C(O)OCCC1>>O=CC1=CC(=O)OCCC1  23
C/N=N/C(C)(Cl)CN>>C=NNC(C)(Cl)CN  66
CN[C@]1(C)CBC[C@@H]1C>>C[NH2+]C1(C)CBC[C-]1C  87
O=[N+]([O-])CCCC1CC1>>[O-]/[N+](O)=C/CCC1CC1  71
CS(=O)(=O)OCCCC=O>>C=S(=O)(O)OCCCC=O  70
NCCCN[N+](=O)[O-]>>NCCC/N=[N+](\[O-])O  38
CC(=O)NCCCc1ccc(F)cc1>>C=C(O)NCCCc1ccc(F)cc1  68
COC[SiH2]C(=N)O>>COC[SiH2]C(N)=O  35
C=COC(Cl)C(C)=O>>C=CO/C(Cl)=C(\C)O  69
CSCC(O)([SiH3])C1=CP1>>CSC[C@](O)([SiH3])[C@H]1C=P1  51
CB(N)C(=O)C(C)(N)C[SiH3]>>[CH2-]C([NH3+])(C[SiH3])C(=O)B(C)N  66
CCCCC(C)=O>>CCC/C=C(\C)O  69
CS(=O)(=O)OCCCC=O>>CS(=O)(=O)OCC/C=C/O  72
CC(C)(C)CCCC=O>>CC(C)(C)CC/C=C/O  72
O=C1C[SiH2]CC1O>>OC1=C(O)C[SiH2]C1  80
CS(=O)CCCB(O)O>>[CH2-][S+](O)CCCB(O)O  49
S=C1NC2NSN=C12>>SC1=NC2NSN=C12  49
O=[N+]([O-])CCCC(F)F>>[O-]/[N+](O)=C/CCC(F)F  70
C[C@H]1OCN[C@H]1S>>C[C@H]1OC[NH2+][C@H]1[S-]  30
COC(=O)CCCS(C)(=O)=O>>COC(=O)CCC=S(C)(=O)O  64